Computed reactions, easiest found (electronic energies, gas phase; relative to the pair in contact; products in contact; closed-shell steps only; machine-learned potential, ±0.7 kcal/mol)

reaction, barrier, reaction energy (kcal/mol)
COC(=O)/C=C/C(N)=O.[Br-] -> CBr.NC(=O)/C=C/C(=O)[O-] | 73.5 | 21.7
COC(=O)/C=C/C(N)=O.[Br-] -> Br.COC(=O)/C=C/C(=N)[O-] | 74.0 | 48.4
COC(=O)/C=C/c1ccncc1.[Br-] -> CBr.O=C([O-])/C=C/c1ccncc1 | 65.7 | 15.2
COC(=O)/C=C\S(C)(=O)=O.[Br-] -> CBr.COC(=O)/C=C\S(=O)[O-] | 41.3 | 29.1
COC(=O)/C=C\S(C)(=O)=O.[Br-] -> COC(=O)/C=C/Br.CS(=O)[O-] | 56.9 | 21.4
COC(=O)/C=C\S(C)(=O)=O.[Br-] -> CO[C-]=O.CS(=O)(=O)/C=C/Br | 101.2 | 69.4
COC(=O)/C=C/P(C)C.[Br-] -> CBr.CP(C)/C=C/C(=O)[O-] | 63.4 | 12.8
COC(=O)/C=C/P(C)C.[Br-] -> CBr.CO/C([O-])=C/C=P\C | 70.9 | 31.6
COC(=O)/C=C/CCO.[Cl-] -> CCl.O=C([O-])/C=C/CCO | 64.5 | 2.1
COC(=O)/C=C/CCO.[Cl-] -> COC(=O)/C=C/CCCl.[OH-] | 74.7 | 35.6
COC(=O)/C=C/CCO.[Cl-] -> CC/C=C/C(=O)OC.[O-]Cl | 93.2 | 59.1
COC(=O)/C=C/F.[Cl-] -> CCl.O=C([O-])/C=C/F | 64.2 | 7.4
COC(=O)/C=C/F.[Cl-] -> CO[C-]=O.F/C=C\Cl | 89.6 | 65.6